Computed activation energies (electronic energies, gas phase; relative to separate molecules; closed-shell steps only; machine-learned potential, ±0.7 kcal/mol)

**CCC/C(=C(\N)CC)C(C)C**
1. C=C.C=C(C(C)C)C(N)CC; barrier 64 kcal/mol
2. CCCC(C(=N)CC)C(C)C; barrier 77 kcal/mol

* * *

**C=C=N/C=C/N.O/C=N\C=C/S**
1. C=C=N[C@@H]1[C@@H](N)[C@H](S)C=N[C@@H]1O; barrier 31 kcal/mol
2. C=C=N[C@@H](C=N)[C@H](O)N/C=C\S; barrier 35 kcal/mol

* * *

**CN(C)C(N)CN**
1. CNC.N=CCN; barrier 52 kcal/mol
2. CN(C)C([NH3+])[CH-]N; barrier 75 kcal/mol
3. CN(C)[C-](N)C[NH3+]; barrier 76 kcal/mol

* * *

**C=C(F)/C(=N\C)[SiH2]OC**
1. C=N/C([SiH2]OC)=C(\C)F; barrier 36 kcal/mol
2. C=C=C=NC.CO[SiH2]F; barrier 56 kcal/mol
3. CO[SiH2]C1=C(F)CN1C; barrier 56 kcal/mol
4. CO[SiH]1/C(=C(\C)F)N1C; barrier 58 kcal/mol
5. C=C(F)[C@@H]1N(C)[Si@@H]1OC; barrier 72 kcal/mol